Calculated reaction energies (gas phase, electronic energies; products apart; ±0.6 kcal/mol)

reactant: C/C=N/[O:1][C:2](C)(N)[OH:3]
product: C/C=N/[OH:1].C[C:2](N)=[O:3]
bonds: broken O1–C2, O3–H4; formed O1–H4
reaction energy: -0.5 kcal/mol

reactant: C/[CH:1]=N/[O:2][C:3](C)(N)[OH:4]
product: C[C:3](N)=[O:4].C[CH2:1]N=[O:2]
bonds: broken O2–C3, O4–H5; formed C1–H5
reaction energy: 15.3 kcal/mol

reactant: C/[CH:1]=N/[O:2][C:3](C)(O)[NH2:4]
product: C[C:3](O)=[NH:4].C[CH2:1]N=[O:2]
bonds: broken O2–C3, N4–H5; formed C1–H5
reaction energy: 25.9 kcal/mol

reactant: C/C=N/O[C:1](C)([NH2:2])[OH:3]
product: C/C=N/O[C:1](C)=[NH:2].[OH2:3]
bonds: broken C1–O3, N2–H4; formed O3–H4
reaction energy: 10.2 kcal/mol

---

reactant: C1NS[CH:2]([NH2:1])[O:3]C1=[O:4]
product: C(NS[CH:2]=[NH:1])C(=[O:3])[OH:4]
bonds: broken N1–H5, C2–O3; formed O4–H5
reaction energy: -4.4 kcal/mol

reactant: O=[C:4]1CNS[CH:2]([NH2:1])[O:3]1
product: O=[C:4](CNS[CH:2]=[O:3])[NH2:1]
bonds: broken N1–C2, O3–C4; formed N1–C4
reaction energy: -11.6 kcal/mol

reactant: N[CH:1]1SNC[C:3](=O)[O:2]1
product: N[C:1](SNC[CH:3]=O)=[O:2]
bonds: broken C1–H4, O2–C3; formed C3–H4
reaction energy: -7.4 kcal/mol

reactant: C1NSC([NH2:1])O[C:2]1=[O:3]
product: C1NS[C@@H]2O[C@@:2]1([OH:3])[NH:1]2
bonds: broken N1–H4; formed N1–C2, O3–H4
reaction energy: 18.6 kcal/mol

reactant: NC1OC(=[O:1])[CH2:2]NS1
product: NC1OC([OH:1])=[CH:2]NS1
bonds: broken C2–H3; formed O1–H3
reaction energy: 17.8 kcal/mol

---

reactant: BrC1CC2=C1[O:1][CH2:2]2
product: BrC1CC(=[CH2:2])C1=[O:1]
bonds: broken O1–C2
reaction energy: -68.1 kcal/mol

reactant: Br[CH:1]1C2=C(CO2)[CH2:2]1
product: Br/[CH:1]=C1\OCC1=[CH2:2]
bonds: broken C1–C2
reaction energy: -48.6 kcal/mol